Computed reactions, easiest found (electronic energies, gas phase; reactants and products apart; closed-shell steps only)

# C=C[SiH2]C1(N)CCN(CC)O1
1. C=C[SiH2]C(=N)CCN(O)CC; barrier 228 ± 3 kJ/mol; reaction energy 41 ± 3 kJ/mol
2. C=C[SiH2]C1=CCN(CC)O1.N; barrier 278 ± 3 kJ/mol; reaction energy 65 ± 3 kJ/mol  (loss of ammonia)
3. CCN1CC[C@@]2(N[C@H](C)[SiH2]2)O1; barrier 332 ± 3 kJ/mol; reaction energy 46 ± 3 kJ/mol


# COC(O)CO.O=NC12CC1=N2
1. COC(O)COC1=[NH+]/C(=N/[O-])C1; barrier 124 ± 9 kJ/mol; reaction energy -180 ± 4 kJ/mol


# C=C=NC(=C)C.C=CCCN=S
1. C=C1CC(CCN=S)CC(C)=N1; barrier 127 ± 9 kJ/mol; reaction energy -234 ± 9 kJ/mol  ([4+2] cycloaddition)


# BC1=CSN(C)OC1S
1. B/C(C=S)=C\S.CN=O; barrier 149 ± 3 kJ/mol; reaction energy 115 ± 3 kJ/mol  (retro-[4+2] cycloaddition)
2. B/C(C=S)=C/S.CN=O; barrier 151 ± 3 kJ/mol; reaction energy 96 ± 3 kJ/mol  (retro-[4+2] cycloaddition)
3. B/C(C=S)=C/SN(C)O; barrier 190 ± 3 kJ/mol; reaction energy 39 ± 3 kJ/mol
4. B/C(=C/SNC)C(=O)S; barrier 198 ± 9 kJ/mol; reaction energy -162 ± 3 kJ/mol
5. B[C@@H](C=S)[C@@H](S)ON=C; barrier 222 ± 3 kJ/mol; reaction energy 70 ± 3 kJ/mol
6. C=NOC1[SH+][BH2-]C1C=S; barrier 225 ± 3 kJ/mol; reaction energy 5 ± 3 kJ/mol


# CC1(C)CCCC(O)C1=O
1. CC(C)([C]O)CCCC=O; barrier 311 ± 2 kJ/mol; reaction energy 299 ± 2 kJ/mol
2. CC(C)(C=O)CC/C=C/O; barrier 325 ± 2 kJ/mol; reaction energy 121 ± 2 kJ/mol
3. CC1(C)CCC=CC1=O.O; barrier 331 ± 2 kJ/mol; reaction energy 48 ± 2 kJ/mol  (loss of water)
4. CC(C)CCCC=O.[C-]#[O+]; barrier 337 ± 2 kJ/mol; reaction energy 87 ± 2 kJ/mol  (loss of carbon monoxide)
5. C=C(C)CCCC(O)C=O; barrier 355 ± 2 kJ/mol; reaction energy 117 ± 2 kJ/mol
6. CC1(C)CCCC(O)=C1O; barrier 364 ± 2 kJ/mol; reaction energy 39 ± 2 kJ/mol  ([1,3] hydrogen shift)
7. CC1(C)[C@@H]2CC[C@H](O)[C@@]21O; barrier 408 ± 2 kJ/mol; reaction energy 125 ± 2 kJ/mol
8. CC(C)(C=O)CCCC=O; barrier 442 ± 2 kJ/mol; reaction energy 77 ± 2 kJ/mol


# C=C=C[SiH](C)CCC
1. C=C1C[Si]1(C)CCC; barrier 301 ± 9 kJ/mol; reaction energy 41 ± 2 kJ/mol
2. C[C@@H]1C[Si@H](C)[C@H]2C[C@@H]12; barrier 317 ± 3 kJ/mol; reaction energy -81 ± 2 kJ/mol
3. C#C/C=[SiH]/C.CCC; barrier 346 ± 2 kJ/mol; reaction energy 203 ± 2 kJ/mol


# C/C=N/[C@@H]1SC[C@@H]1C
1. CC/N=C\C(C)C=S; barrier 215 ± 2 kJ/mol; reaction energy 36 ± 2 kJ/mol


# CC(CN)(CN)CO
1. C=C(CN)CO.CN; barrier 365 ± 9 kJ/mol; reaction energy 117 ± 2 kJ/mol  (loss of methylamine)
2. C=O.CC(CN)CN; barrier 401 ± 2 kJ/mol; reaction energy 100 ± 2 kJ/mol  (loss of formaldehyde)
3. C=N.CC(CN)CO; barrier 457 ± 2 kJ/mol; reaction energy 109 ± 2 kJ/mol
4. CCC(O)(CN)CN; barrier 459 ± 2 kJ/mol; reaction energy -14 ± 2 kJ/mol


# CC1(C(N)=O)CN1O
1. C/C(CN=O)=C(\N)O; barrier 98 ± 2 kJ/mol; reaction energy 67 ± 2 kJ/mol
2. CC1(C(=N)O)CN1O; barrier 202 ± 2 kJ/mol; reaction energy 63 ± 2 kJ/mol  ([1,3] hydrogen shift)
3. C/C(CN=O)=C(/N)O; barrier 220 ± 2 kJ/mol; reaction energy 70 ± 2 kJ/mol
4. C=C(CNO)C(N)=O; barrier 239 ± 2 kJ/mol; reaction energy -29 ± 2 kJ/mol
5. CC1=NC1.NC(=O)O; barrier 285 ± 2 kJ/mol; reaction energy -75 ± 2 kJ/mol


# C=C1CP1C(C)=O
1. C=C1COC(C)=P1; barrier 158 ± 2 kJ/mol; reaction energy -62 ± 2 kJ/mol  ([3,3] sigmatropic shift)
2. C#CC/P=C(/C)O; barrier 196 ± 2 kJ/mol; reaction energy 48 ± 2 kJ/mol
3. C=C=O.CC1=PC1; barrier 244 ± 2 kJ/mol; reaction energy 110 ± 2 kJ/mol  (loss of ketene)
4. C#CCPC(C)=O; barrier 271 ± 9 kJ/mol; reaction energy 30 ± 2 kJ/mol


# C[C@@H]1C[C@@H]1C(=N)C#N
1. C=CC/C=C(/N)C#N; barrier 236 ± 2 kJ/mol; reaction energy -13 ± 2 kJ/mol
2. C=C(CC)C(=N)C#N; barrier 329 ± 9 kJ/mol; reaction energy -35 ± 2 kJ/mol
3. CC(C)C1N=C1C#N; barrier 372 ± 2 kJ/mol; reaction energy 82 ± 2 kJ/mol


# C=C/N=C(\CN)C(C)=O
1. C/C([O-])=C1/C[NH2+]CC=N1; barrier 146 ± 3 kJ/mol; reaction energy 99 ± 3 kJ/mol  (ring closure (ring of 6))
2. C=C=N/C(CN)=C(\C)O; barrier 196 ± 3 kJ/mol; reaction energy 45 ± 3 kJ/mol
3. C=C/N=C1\CNC1(C)O; barrier 243 ± 3 kJ/mol; reaction energy 64 ± 3 kJ/mol